[1,5] shift of a group, calculated barrier and reaction energy (gas phase, electronic energies; closed-shell steps only; from a machine-learned potential)

barrier, reaction energy in eV
CC1=NCC(O)N=C1C>>CC1=C(C)N(O)CC=N1  3.08 ± 0.03  +1.87 ± 0.03
CNP(Cl)N=C1CC1>>C=C1C[NH+](C)P(Cl)[N-]1  1.55 ± 0.02  -0.48 ± 0.02
C#C/N=C(\COC)OC>>C=C(N=C=COC)OC  3.15 ± 0.03  +0.09 ± 0.03
CNC1(N)C=CC=N1>>CNC1C=CN=C1N  1.35 ± 0.03  -0.29 ± 0.02
O=C(Cl)C1=C=NNC1=O>>N#C/C(C(=O)Cl)=C1\NO1  0.85 ± 0.09  -0.27 ± 0.09